Calculated reactions, lowest barriers found (electronic energies, gas phase; products apart; closed-shell steps only; ±0.6 kcal/mol)

reaction, reaction energy, barrier (kcal/mol)
CS/C(=C(\C)Cl)C(C)O -> CS[C@@]1([C@H](C)Cl)O[C@H]1C | 10.9 | 71.9
CS/C(=C(\C)Cl)C(C)O -> C.C=C(Cl)C(=S)C(C)O | 18.1 | 72.2
CS/C(=C(\C)Cl)C(C)O -> C/C=C(/SC)C(C)(O)Cl | -0.3 | 75.2
CS/C(=C(\C)Cl)C(C)O -> C=C(Cl)/C(=C/C)SC.O | 14.5 | 80.2
CS/C(=C(\C)Cl)C(C)O -> C=C(Cl)/C(=C\C)SC.O | 15.4 | 85.6